Loss of hydrogen fluoride, calculated (electronic energies, gas phase; products apart; closed-shell steps only; machine-learned potential, ±0.6 kcal/mol)

barrier, reaction energy in kcal/mol
C[C@H]1[C@@H](F)[C@@H]1[C@@H](O)S>>C[C@H]1C=C1[C@@H](O)S.F  82  +37
C=C=CCNF>>C=C1C2CN12.F  50  -10
CSC(F)CN(C)C>>CS/C=C/N(C)C.F  54  +7
CN/C=C(/N)F>>CNC=C=N.F  58  +25
CC1(F)OCS1>>C=C1OCS1.F  53  +20
CC(O)(F)CCC=N>>CC(=O)CCC=N.F  46  +12
CC[C@]1(F)CCCC[C@@H]1S>>CCC1=CCCCC1S.F  62  +15
CC(O)(F)CCC=N>>C=C(O)CCC=N.F  57  +22
C/C(F)=C1\OCNC1F>>C=C(F)C1=CNCO1.F  52  +16
C=C(CC)C(N)F>>C=C(C=N)CC.F  45  +12